Calculated reaction energies (gas phase, electronic energies; relative to the pair in contact; products in contact; ±0.9 kcal/mol)

C=[N+]([O-])[O-:3].CC(=O)OC[CH2:1][Br:2] → C=[N+]([O-])[O:3][CH2:1]COC(C)=O.[Br-:2] (substitution at carbon): broken C1–Br2; formed C1–O3; ΔE -15 kcal/mol

CC(=O)OC[CH2:1][Br:2].[O-][N+]([O-])=[CH2:3] → CC(=O)OC[CH2:1][CH2:3][N+](=O)[O-].[Br-:2] (substitution at carbon): broken C1–Br2; formed C1–C3; ΔE -46 kcal/mol

C=[N+]([O-])[O-:4].CC(=O)O[CH2:1][CH2:2][Br:3] → C=[N+]([O-])[OH:4].CC(=O)O[CH:1]=[CH2:2].[Br-:3] (loss of bromide): broken C1–H5, C2–Br3; formed H5–O4; ΔE 0 kcal/mol

C=[N+]([O-])[O-:3].CC(=O)[O:2][CH2:1]CBr → C=[N+]([O-])[O:3][CH2:1]CBr.CC([O-])=[O:2] (substitution at carbon): broken C1–O2; formed C1–O3; ΔE +3 kcal/mol